Computed reactant, transition state and product (electronic energies, gas phase; from a machine-learned potential, ±0.6 kcal/mol)

C=C[O-].CC(=O)OCN → C=CO.C=N.CC(=O)[O-]

Start (Å)
C -0.714 0.047 -2.037
N -0.075 1.284 -2.246
O 0.046 -0.777 -1.079
C -0.653 -1.609 -0.312
C 0.170 -2.082 0.851
O -1.808 -1.917 -0.509
H -1.700 0.194 -1.606
H -0.791 -0.539 -2.951
H -0.031 1.795 -1.342
H 0.860 1.149 -2.606
H 0.273 -1.239 1.538
H -0.326 -2.915 1.340
H 1.168 -2.364 0.520
C 0.643 1.448 2.438
C 0.673 1.643 1.082
O -0.149 2.284 0.338
H 1.443 0.891 2.909
H -0.143 1.866 3.054
H 1.534 1.157 0.573

Saddle point (Å), 7.2 kcal/mol above the start
C -0.764 -0.046 -1.337
N -0.034 1.046 -1.336
O 0.105 -1.441 -0.482
C -0.449 -2.590 -0.663
C 0.358 -3.754 -0.103
O -1.511 -2.804 -1.249
H -1.616 -0.055 -0.672
H -0.887 -0.629 -2.241
H -0.149 1.971 -0.525
H 0.653 1.092 -2.072
H 0.773 -3.499 0.870
H -0.266 -4.641 -0.034
H 1.191 -3.956 -0.777
C 0.571 3.738 2.290
C 0.457 2.835 1.289
O -0.303 2.936 0.232
H 1.234 3.536 3.120
H 0.000 4.657 2.283
H 1.059 1.920 1.360

Product (Å), -1.5 kcal/mol from the start
C -1.184 0.010 -0.574
N -0.659 1.019 -1.156
O -0.001 -2.396 0.639
C 0.119 -3.079 -0.404
C 0.796 -4.453 -0.264
O -0.275 -2.783 -1.563
H -1.673 0.170 0.383
H -1.132 -1.004 -0.966
H -0.657 2.622 -0.575
H -0.219 0.722 -2.025
H 1.284 -4.552 0.704
H 0.031 -5.225 -0.356
H 1.512 -4.605 -1.070
C 0.598 4.512 1.619
C 0.283 3.468 0.845
O -0.598 3.529 -0.166
H 1.314 4.386 2.415
H 0.146 5.481 1.463
H 0.738 2.496 1.005

Changing bonds at start, saddle and product (Å; atoms numbered as listed): C1–O3 1.47, 1.85, 2.94; N2–H9 1.04, 1.24, 1.70; H9–O16 1.75, 1.24, 1.00